Calculated relative energies of isomers, kcal/mol (gas phase, no zero-point energy; best shapes found; from a machine-learned potential)

| isomer | energy |
|---|---|
| CC#Cc1cccc([O-])c1 | 0.0 |
| CC#Cc1[c-]c(O)ccc1 | 37.1 ± 0.4 |
| CC#Cc1cc[c-]c(O)c1 | 37.2 ± 0.4 |

| isomer | energy |
|---|---|
| CC1=C(N)CNC(C(F)=S)=C1 | 0.0 |
| CC1=CC(C(F)=S)=NCC1N | 11.0 ± 0.8 |
| C[C@@H]1C=C(C(F)=S)N=C[C@@H]1N | 13.8 ± 0.8 |
| CC1=C/C(=C(/F)[S-])[NH+]=CC1N | 14.3 ± 0.8 |
| C[C@@]12C[C@]1(C(F)=S)N=C[C@H]2N | 21.2 ± 0.8 |
| C[C@@]12CC(C(F)=S)=NC[C@@H]1N2 | 22.9 ± 0.8 |
| C=N/C(=C\C(C)=C\N)C(F)=S | 26.8 ± 0.8 |
| C=N/C(=C\C(C)=C/N)C(F)=S | 28.7 ± 0.8 |
| C=N/C(=C/C(C)=C\N)C(F)=S | 32.8 ± 0.8 |
| C/C=C/C(=N\CC=N)C(F)=S | 34.5 ± 0.8 |
| CC1=CCN(N)C(C(F)=S)=C1 | 35.4 ± 0.8 |

| isomer | energy |
|---|---|
| Cc1cc[nH]c1CCO | 0.0 |
| CC1=CCN=C1CCO | 8.1 ± 0.6 |
| CC1=CCN/C1=C\CO | 16.6 ± 0.6 |

| isomer | energy |
|---|---|
| CC[C@@]1(C)CO[C@H](O)S1 | 0.0 |
| CCC(C)(CO)SC=O | 3.4 ± 0.6 |
| CC(S)(CO)CCC=O | 8.1 ± 0.6 |

| isomer | energy |
|---|---|
| C/C=C(F)/C(F)=C/F | 0.0 |
| CC(F)C(F)=C=CF | 16.8 ± 0.6 |
| CC1/C(=C\F)C1(F)F | 18.0 ± 0.6 |

| isomer | energy |
|---|---|
| C=CC(=C)C(C)O | 0.0 |
| C=COC/C=C/C | 9.2 ± 0.3 |
| C=COC/C=C\C | 10.6 ± 0.3 |
| C=C[C@@H]1CO[C@@H]1C | 12.3 ± 0.3 |

| isomer | energy |
|---|---|
| S=COC1COBCC=N1 | 0.0 |
| S=COC1C=[O+][BH2-]CC=N1 | 39.4 ± 0.7 |
| S=C1O[C@@H]2N=CC[BH2-][OH+][C@H]12 | 41.1 ± 0.7 |

| isomer | energy |
|---|---|
| CCC1(C=S)COC1=O | 0.0 |
| O=C1OCC1CCC=S | 1.3 ± 0.6 |
| O=C1OC[C@@]12CC[C@@H]2S | 4.2 ± 0.6 |
| O=C=C(CO)CCC=S | 19.1 ± 0.6 |
| OC1=C(CCC=S)CO1 | 32.9 ± 0.6 |

| isomer | energy |
|---|---|
| C[Si](C)(C)c1cccc([O-])c1 | 0.0 |
| [CH2-][Si](C)(C)c1cccc(O)c1 | 39.3 ± 0.8 |
| C[Si](C)(C)c1[c-]ccc(O)c1 | 49.3 ± 0.8 |
| C[Si](C)(C)C1[C-]=CC=CC1=O | 50.1 ± 0.8 |

| isomer | energy |
|---|---|
| CC(C)(C)C(C#[O+])CC(F)F | 0.0 |
| CC(C#[O+])C(C)(C)CC(F)F | 1.2 ± 0.8 |
| C[C+](C)CC(C=O)CC(F)F | 19.5 ± 0.8 |
| CC(C)(C)C(C=O)C[C+](F)F | 36.2 ± 0.8 |